Computed barriers and reaction energies (gas phase, no zero-point energy; machine-learned potential)

reactant: C=N[C@@:1]12N[C@@H:2]1[C:3]2=O
product: C=N[C:1]N[CH:2]=[C:3]=O
bonds: broken C1-C2, C1-C3
barrier: 63 ± 2 kJ/mol
reaction energy: -29 ± 2 kJ/mol

reactant: C=N[C@@:1]12N[C@@H:2]1C2=O
product: C=N[C:1]1=C([O-])[CH:2]=[NH+]1
bonds: broken C1-C2
barrier: 67 ± 9 kJ/mol
reaction energy: 16 ± 9 kJ/mol

reactant: O=C1[C@:2]2(N=[CH2:1])[NH:3][C@H:4]12
product: O=C1/[C:2](=N/[CH3:1])[N:3]=[CH:4]1
bonds: broken C2-C4, N3-H5; formed C1-H5
barrier: 129 ± 2 kJ/mol
reaction energy: -147 ± 2 kJ/mol

reactant: C=N[C@@:1]12[NH:2][C@@H:3]1[C:4]2=O
product: C=N[C:1]([CH:3]=[NH:2])=[C:4]=O
bonds: broken C1-N2, C3-C4
barrier: 159 ± 2 kJ/mol
reaction energy: -162 ± 2 kJ/mol

reactant: C=[N:1][C@@]12N[C@@H:2]1C2=O
product: C=[NH+:1]C12N[C:2]1=C2[O-]
bonds: broken C2-H3; formed N1-H3
barrier: 249 ± 2 kJ/mol
reaction energy: 189 ± 2 kJ/mol